Calculated barriers (gas phase, electronic energies; relative to separate molecules; closed-shell steps only; machine-learned potential)

product, barrier (kJ/mol)

Reactions of FC1=C(Br)CO1.FC1=NCC=C1
F[C@]1([C@@]2(F)OC[C@@H]2Br)C=CC=N1	109 ± 4  (addition)
FC1=C[C@H]2CN1[C@@]1(Br)CO[C@@]21F	112 ± 4  ([4+2] cycloaddition)
FC1=NC=C[C@H]1[C@@]1(F)OC[C@@H]1Br	118 ± 4  (addition)
FC1=NCC[C@H]1[C@]1(F)OC=C1Br	152 ± 4  (addition)
F[C@H]1OC[C@]1(Br)[C@]1(F)C=CC=N1	152 ± 4  (addition)
F[C@H]1C=CCN1[C@]1(F)OC=C1Br	177 ± 9  (addition)
Reactions of CC1=CCCOC1F
CC1=COCC=C1.F	241 ± 2  (loss of hydrogen fluoride)
CC1=COCCC1F	246 ± 2  ([1,3] shift of a group)
C=C/C=C(/C)C(O)F	320 ± 2
C/C(=C\F)CCC=O	334 ± 2
C/C(C=O)=C/CCF	340 ± 3
C/C(=C/F)CCC=O	358 ± 2
CC/C=C(/C)C(=O)F	394 ± 9
Reactions of C/C(F)=C(\O)C(C)N
C[C@H](N)C(=O)[C@H](C)F	271 ± 2
Reactions of C1=NCCCS1.C=CO/C=N/C
C=CO[C@H](N=C)[C@H]1NCCCS1	179 ± 4  (addition)
C=COC(N=C)N1CCCSC1	195 ± 4  (addition)
Reactions of NN1C(S)=CC1O/C=C/F
N/N=C(S)/C=C\O/C=C/F	106 ± 3  (ring opening)
N[NH+]1C([S-])=CC1O/C=C/F	185 ± 3  ([1,3] hydrogen shift)
NN1C(=S)CC1O/C=C/F	217 ± 3  ([1,3] hydrogen shift)
Reactions of C#CN(C=C)SC(=O)F
C=CN=C=COC(F)=S	185 ± 3  ([3,3] sigmatropic shift)
C#C/N=C\COC(F)=S	186 ± 3  ([3,3] sigmatropic shift)
C#C.C=C=NSC(=O)F	264 ± 3  (loss of acetylene)
C#C/N=C\CF.O=C=S	266 ± 3
C=CN=C=CF.O=C=S	268 ± 3
C#CN=C=C.OC(F)=S	293 ± 3
Reactions of OCOC(F)(F)F.[CH2-][S+](C)C
C=O.C[S+](C)C.[O-]C(F)(F)F	-28 ± 3  (loss of formaldehyde)
C[S+](C)C.[O-]COC(F)(F)F	-15 ± 3  (hydrogen transfer between molecules)
Reactions of CCCC(=O)F.CO/N=C(/C)N
C=C(N)N(OC)C(O)(F)CCC	144 ± 4  (addition)
CON[C@](C)(N)[C@@H](C)CC(=O)F	322 ± 4  (addition)